Computed barriers and reaction energies (electronic energies, gas phase; closed-shell steps only; machine-learned potential)

reactant: CO/C([O-])=[C:1](/C)C(=O)CC=[O:2]
product: COC(=O)[C:1]1(C)C(=O)C[CH-][O:2]1
bonds: formed C1-O2
reaction energy: 59.0 ± 0.6 kcal/mol
barrier: 65.1 ± 0.7 kcal/mol

reactant: CO/C([O-])=C(/C)C(=O)[CH2:1]C=[O:2]
product: CO/C([O-])=C(/C)C(=O)/[CH:1]=C/[OH:2]
bonds: broken C1-H3; formed O2-H3
reaction energy: 11.2 ± 0.4 kcal/mol
barrier: 78.6 ± 0.5 kcal/mol

reactant: CC/[CH:4]=C/[C@@H:3]1[CH2:1][C@H:2]1Cl
product: CC[CH2:4]/C=[CH:3]\[CH:1]=[CH:2]\Cl
bonds: broken C1-H5, C2-C3; formed C4-H5
reaction energy: -9.6 ± 0.6 kcal/mol
barrier: 60.4 ± 2.1 kcal/mol